Loss of formaldehyde: 15 computed examples (gas phase, no zero-point energy; closed-shell steps only; machine-learned potential)

(barrier; kJ/mol)
C=C(C)C(CO)=C(C)C | C=C(C)C=C(C)C.C=O | 340 ± 8
O=C(CCCl)OC(=O)CCCO | C=O.CCC(=O)OC(=O)CCCl | 408 ± 4
C=C(OC(C=O)OC)N(C)N | C=C(O/C=C/O)N(C)N.C=O | 253 ± 3
COC/[NH+]=C(/C)O[B-](F)(F)F | C=O.C=[NH+]C(C)O[B-](F)(F)F | 244 ± 3
CS(=O)(=O)CC(=O)OC(=O)CCO | C=O.CC(=O)OC(=O)CS(C)(=O)=O | 418 ± 4
COC1=C(C)[C@@H](C)[C@H](C)C1 | C=O.CC1=CC[C@@H](C)[C@@H]1C | 344 ± 9
Nc1ccc(CC(=O)OC(=O)CCO)cc1 | C=C(O)OC(=O)Cc1ccc(N)cc1.C=O | 205 ± 5
COC[S+]=C=NCc1ccc(Cl)cc1 | C=O.CN(C#[S+])Cc1ccc(Cl)cc1 | 269 ± 4
NC(=O)CC(=O)OC(=O)CCCO | C=O.CCC(=O)OC(=O)CC(N)=O | 404 ± 4
CC=C=C(OC)C(C)(N)N=O | C=O.CCC#CC(C)(N)N=O | 230 ± 3
CC(=O)NCC(=O)OC(=O)CCCO | C=O.CCC(=O)OC(=O)CNC(C)=O | 401 ± 4
COCC(=O)OC(=O)CC1CO1 | C=C(O)OC(=O)CC1CO1.C=O | 286 ± 2
C=NC(CO)CC(=N)N | C/N=C/CC(=N)N.C=O | 232 ± 3
CC(=O)OC(=O)CCO | C=C(O)OC(C)=O.C=O | 199 ± 2
C=C(N)C(C=N)OC | C=C(N)/C=C/N.C=O | 210 ± 2